C=C=CC(C)(C)C with 10 partners: lowest computed barriers found (gas phase, no zero-point energy; reactants and products apart; closed-shell steps only; from a machine-learned potential)

| partner | products | barrier (kcal/mol) | reaction energy (kcal/mol) |
|---|---|---|---|
| formaldehyde oxide | C=C1COOC1C(C)(C)C | 1.5 ± 0.4 | -75.8 ± 0.4 |
| dimethylborane | CB(C)/C(C)=C/C(C)(C)C | 5.1 ± 0.7 | -44.1 ± 0.7 |
| formonitrile oxide | CC(C)(C)/C=C1/CC=NO1 | 19.3 ± 0.7 | -58.6 ± 0.7 |
| cyclopentadiene | CC(C)(C)/C=C1\C[C@H]2C=C[C@@H]1C2 | 19.7 ± 0.5 | -37.1 ± 0.5 |
| hydrogen cyanide | CC(C)(C)C#CCC=N | 32.4 ± 0.6 | -11.0 ± 0.7 |
| hydrogen chloride | C/C(Cl)=C\C(C)(C)C | 36.9 ± 0.6 | -27.9 ± 0.6 |
| phenol | C=C(CC(C)(C)C)C1C=CC=CC1=O | 38.4 ± 2.1 | -15.5 ± 0.6 |
| hydrogen sulfide | C=C(S)CC(C)(C)C | 48.6 ± 0.6 | -31.8 ± 0.6 |
| ethanol | C=C(CC(C)(C)C)OCC | 53.0 ± 0.4 | -33.4 ± 0.4 |
| trimethylphosphine | C.C=C=CC(C)(C)CP(C)C | 112.2 ± 0.8 | -0.7 ± 0.8 |